Partners for FC(F)(F)OC1C=CCC1: lowest calculated barriers found (gas phase, electronic energies; relative to separate molecules; machine-learned potential, ±0.8 kcal/mol)

barrier and reaction energy in kcal/mol
methanethiol → CS[C@H]1CC[C@@H](OC(F)(F)F)C1   44.6   -21.5
ozone → FC(F)(F)O[C@H]1CC[C@@H]2OOO[C@@H]21   3.1   -58.5
water → O[C@H]1CC[C@H](OC(F)(F)F)C1   53.2   -12.6
hydrogen fluoride → F[C@H]1CC[C@H](OC(F)(F)F)C1   43.5   -14.1
vinyl alcohol → O=CC[C@H]1CC[C@H](OC(F)(F)F)C1   25.5   -31.2
hydrogen chloride → FC(F)(F)O[C@H]1CC[C@H](Cl)C1   35.5   -18.1